Isomers by computed energy, kcal/mol (gas phase, no zero-point energy; best shapes found; machine-learned potential, ±0.4 kcal/mol)

| isomer | energy |
|---|---|
| O=C1CCCOC(=O)C1 | 0.0 |
| C=CCC(=O)CC(=O)O | 4.2 |
| C=CC/C(O)=C\C(=O)O | 9.0 |
| C=CCC(=O)C=C(O)O | 9.9 |
| O=C1C=C(O)OCCC1 | 12.8 |
| C=C/C=C1\CC(O)(O)O1 | 32.6 |

---

| isomer | energy |
|---|---|
| C=C1CNC(F)C1=O | 0.0 |
| C=C1CNC(F)=C1O | 12.7 |
| C=C(C=N)C(=O)CF | 13.2 |
| C=CC(=O)C(F)N=C | 17.8 |
| C=C1CN2[C@H](F)[C@]12O | 43.9 |